[3,3] sigmatropic shift, calculated (gas phase, electronic energies; from a machine-learned potential)

(barrier; kcal/mol)
- C#CON(C)C(OC)=C(C)C → C/N=C(/OC)C(C)(C)C=C=O: 10 ± 1
- C=C=C(S)OCC=C → C=CCC(=C)C(=O)S: 21 ± 1
- C=NCC(C)=C=CF → C=NCC(F)C#CC: 30 ± 1
- C=C1C(=N)[C@@]1(/C=C/C)[C@H](C)S → C=C=C1N[C@H](C)C=C1[C@H](C)S: 35 ± 2
- C=C/C(OC(Cl)=C=O)=C(\C)O → C=CC(=O)C(C)(O)OC#CCl: 46 ± 1
- C/C=C1\NSC(=S)[SiH2]1 → CC1SC(=S)[SiH2]C1=N: 47 ± 1